[1,4] hydrogen shift: 6 computed examples (electronic energies, gas phase; closed-shell steps only; machine-learned potential, ±0.6 kcal/mol)

(barrier, reaction energy; kcal/mol)
CCN(O)C(=O)SC | CCN([O-])C(=O)[SH+]C | 44.1 | +42.6
O=C1SCC1(O)F | [O-]C1(F)C[S+]=C1O | 46.7 | +43.1
N#C[C@H]1CCC[C@@H](N=[N+]=[N-])C1 | N#CC1CCC/C(=N\N=N)C1 | 60.4 | +10.2
C=CC(S/C=C/S(C)=O)C1CC1 | C=CC(SCC=S(=C)=O)C1CC1 | 73.3 | +49.0
ClCNC1=CCNSC1 | ClC[N-]C1=CCN[SH+]C1 | 74.9 | +67.0
CC(O)(O)N=N | CC([O-])(O)N=[NH2+] | 86.1 | +30.9